Isomers, calculated energies in kcal/mol (gas phase, no zero-point energy; best shapes found; from a machine-learned potential)

| isomer | energy |
|---|---|
| N/C=C(/O)C(=O)CC(F)(F)F | 0.0 |
| NCC(=O)C(=O)CC(F)(F)F | 1.3 ± 0.8 |
| [NH2+]=C/C([O-])=C(\O)CC(F)(F)F | 21.9 ± 0.8 |

---

| isomer | energy |
|---|---|
| CCCC1=C(C)NS1 | 0.0 |
| C=C=C(CCC)SN | 10.6 ± 0.6 |
| C=C[C-](CCC)[S+]=N | 12.4 ± 0.6 |

---

| isomer | energy |
|---|---|
| C/C=C/C(C)(C)CC#CCF | 0.0 |
| CC/C(C)=C(/C)CC#CCF | 1.6 ± 0.8 |
| CC[C@H]1C[C@@]1(C)CC#CCF | 7.3 ± 0.8 |

---

| isomer | energy |
|---|---|
| CO/N=C(/C)F | 0.0 |
| CON1CC1F | 29.0 ± 0.4 |
| C=[N+]([CH-]F)OC | 59.6 ± 0.4 |

---

| isomer | energy |
|---|---|
| CC(=O)C=C=O | 0.0 |
| CC(=C=O)C=O | 4.6 ± 0.2 |
| C[C@]12O[C@H]1C2=O | 64.9 ± 0.2 |

---

| isomer | energy |
|---|---|
| CC1N=C(Br)SS1 | 0.0 |
| CC(=S)NC(=S)Br | 3.5 ± 0.5 |
| C/C(S)=N/C(=S)Br | 9.9 ± 0.5 |

---

| isomer | energy |
|---|---|
| O=C1C[SiH2]OC1CC1CCC1 | 0.0 |
| CCC/C=C\C(=O)C(=O)C[SiH3] | 27.1 ± 0.8 |
| O=C(C[SiH3])C(=O)CC1CCC1 | 32.2 ± 0.8 |
| O=C(C[SiH3])/C(O)=C/C1CCC1 | 33.4 ± 0.8 |
| O=C(CC1CCC1)/C(O)=C/[SiH3] | 35.1 ± 0.8 |
| O=C(C[SiH2-])C(=[OH+])CC1CCC1 | 83.8 ± 2.1 |

---

| isomer | energy |
|---|---|
| CCOC(C)/C=C/OC | 0.0 |
| CCO/C=C(/C)COC | 0.6 ± 0.4 |
| C=C(COC)COCC | 4.6 ± 0.4 |
| CCO[C@H]1C[C@H]1COC | 11.8 ± 0.4 |

---

| isomer | energy |
|---|---|
| C=C1[BH2-][O+]=C(C)O1 | 0.0 |
| B/C=C/OC(C)=O | 13.0 ± 0.5 |
| [BH3-]C=C=[O+]C(C)=O | 72.2 ± 0.5 |

---

| isomer | energy |
|---|---|
| COCC(=O)C(=O)CCC(=O)O | 0.0 |
| COCC1(O)OC(O)=CCC1=O | 17.2 ± 0.5 |
| COCC(=O)C1(O)CC=C(O)O1 | 21.8 ± 0.5 |
| COCC(=O)C(=O)CC=C(O)O | 24.5 ± 0.5 |